Calculated reactions (gas phase, no zero-point energy; products apart; closed-shell steps only)

reactant: C=[C:1]1[CH2:2][C:3](C)(CC)[O:4]1
product: C=[C:1]=[O:4].CC[C:3](C)=[CH2:2]
bonds: broken C1–C2, C3–O4
barrier: 212 ± 8 kJ/mol
reaction energy: +52 ± 1 kJ/mol

* * *

reactant: CCC/N=C1\S[CH2:1][O:2][NH:3]P1C
product: CCC/N=C(\S[CH:1]=[O:2])P(C)[NH2:3]
bonds: broken C1–H4, O2–N3; formed N3–H4
barrier: 188 ± 9 kJ/mol
reaction energy: -170 ± 3 kJ/mol

reactant: CCC/N=C1\S[CH2:1][O:2]NP1C
product: CCC/N=C(\[S+]=[CH2:1])P(C)N[O-:2]
bonds: broken C1–O2
barrier: 243 ± 10 kJ/mol
reaction energy: +219 ± 9 kJ/mol

reactant: CP1NOCS/[C:4]1=N\[CH2:3][CH2:2][CH3:1]
product: CP1NOCS[CH:4]1N=[CH2:3].[CH2:1]=[CH2:2]
bonds: broken C1–H5, C2–C3; formed C4–H5
barrier: 268 ± 3 kJ/mol
reaction energy: +146 ± 3 kJ/mol

reactant: CCC/N=[C:1]1\SCON[P:2]1C
product: CCCN=[C:1]=[S+]CON[P-:2]C
bonds: broken C1–P2
barrier: 285 ± 9 kJ/mol
reaction energy: +277 ± 9 kJ/mol

reactant: CCC/N=[C:1]1/P(C)NO[CH2:3][S:2]1
product: CCC/N=[CH:1]/P(C)NO[CH:3]=[S:2]
bonds: broken C1–S2, C3–H4; formed C1–H4
barrier: 290 ± 3 kJ/mol
reaction energy: +49 ± 3 kJ/mol

* * *

reactant: C[C@H]1C[C@@H:1]2[CH2:2][C@@:3]1(N)[CH2:4]2
product: CC(C[CH:1]=[CH2:2])[C:3](N)=[CH2:4]
bonds: broken C1–C4, C2–C3
barrier: 266 ± 9 kJ/mol
reaction energy: +23 ± 2 kJ/mol

reactant: C[C@H]1C[C@@H]2[CH2:1][C@@:2]1(N)[CH2:3]2
product: C[C@H]1C[C@@H]([CH3:3])[CH:1]=[C:2]1N
bonds: broken C1–H4, C2–C3; formed C3–H4
barrier: 281 ± 9 kJ/mol
reaction energy: -61 ± 2 kJ/mol

reactant: C[C@H]1C[C@@H]2C[C@@:2]1([NH2:3])[CH2:1]2
product: C[C@H]1C[C@@H]([CH3:1])C[C:2]1=[NH:3]
bonds: broken C1–C2, N3–H4; formed C1–H4
barrier: 338 ± 2 kJ/mol
reaction energy: -72 ± 2 kJ/mol

reactant: C[C@H]1C[C@H]2C[C@:2]1([NH2:3])[CH2:1]2
product: C[C@H]1C[C@H]([CH3:1])C[C:2]1=[NH:3]
bonds: broken C1–C2, N3–H4; formed C1–H4
barrier: 341 ± 2 kJ/mol
reaction energy: -69 ± 2 kJ/mol

reactant: C[C@H:1]1C[C@H]2C[C@:2]1([NH2:3])C2
product: C[CH2:1]CC1C[C:2](=[NH:3])C1
bonds: broken C1–C2, N3–H4; formed C1–H4
barrier: 395 ± 2 kJ/mol
reaction energy: +24 ± 2 kJ/mol